Computed reactions, easiest found (electronic energies, gas phase; relative to separate molecules; products apart, ions in contact; closed-shell steps only; from a machine-learned potential)

**CC[C@@H](O)CC[SiH2][C@@](N)(F)Br**
→ CCC(O)CC[SiH2]C(=[NH2+])F.[Br-]: ΔE = 3.7 ± 0.8 kcal/mol, activation energy 17.8 ± 0.8 kcal/mol  (dissociation)
→ CCC1CC[SiH2]O1.NC(F)Br: ΔE = -18.3 ± 0.8 kcal/mol, activation energy 48.5 ± 0.8 kcal/mol
→ C/C=C\CC[SiH2]C(N)(F)Br.O: ΔE = 14.2 ± 0.8 kcal/mol, activation energy 70.3 ± 0.8 kcal/mol  (loss of water)
→ CC[C@@H](O)CC[SiH-][C@@]([NH3+])(F)Br: ΔE = 58.3 ± 0.8 kcal/mol, activation energy 70.6 ± 0.8 kcal/mol  ([1,3] hydrogen shift)
→ C/C=C/CC[SiH2]C(N)(F)Br.O: ΔE = 13.0 ± 0.8 kcal/mol, activation energy 74.5 ± 0.8 kcal/mol  (loss of water)
→ CCC=O.CC[SiH2]C(N)(F)Br: ΔE = 13.4 ± 0.8 kcal/mol, activation energy 97.2 ± 0.8 kcal/mol


**C#COC1CO1.C=NC1NC1=C**
→ C=N[C@@H]1N=C1CC(=C)O[C@@H]1CO1: ΔE = -59.4 ± 0.8 kcal/mol, activation energy 25.5 ± 0.8 kcal/mol  (addition)
→ C=N[C@@H]1N=C1C/C=C/O[C@@H]1CO1: ΔE = -56.2 ± 0.8 kcal/mol, activation energy 28.3 ± 0.8 kcal/mol  (addition)


**CC1(O)NNC1=O**
→ CC(=O)C(=O)NN: ΔE = -18.4 ± 0.5 kcal/mol, activation energy 41.0 ± 0.5 kcal/mol
→ CC(=N)O.N=C=O: ΔE = -32.3 ± 0.5 kcal/mol, activation energy 44.5 ± 0.5 kcal/mol  (retro-[2+2] cycloaddition)
→ C/C([O-])=C(/O)[NH+]=N: ΔE = 9.1 ± 0.5 kcal/mol, activation energy 49.6 ± 0.5 kcal/mol
→ CC1=NNC1=O.O: ΔE = 16.2 ± 0.5 kcal/mol, activation energy 63.4 ± 0.5 kcal/mol  (loss of water)
→ CC1(O)NN=C1O: ΔE = 11.8 ± 0.5 kcal/mol, activation energy 65.1 ± 0.5 kcal/mol  ([1,3] hydrogen shift)


**C=C(C=N)CO.S=C1CCO1**
→ CC(C=N)(CO)SC1=CCO1: ΔE = -0.7 ± 0.8 kcal/mol, activation energy 36.7 ± 0.8 kcal/mol  (addition)
→ N=C=C(CO)CC1(S)CCO1: ΔE = 0.7 ± 0.8 kcal/mol, activation energy 39.7 ± 2.2 kcal/mol  (addition)
→ C=C(C=N)COC(=S)CCO: ΔE = -22.6 ± 0.8 kcal/mol, activation energy 51.9 ± 0.8 kcal/mol
→ C=C(C=N)COC(=S)OCC: ΔE = -25.8 ± 0.8 kcal/mol, activation energy 73.3 ± 0.8 kcal/mol


**CCCC(C)N(C)CS**
→ CCCC(C)[NH+](C)C[S-]: ΔE = 14.4 ± 0.6 kcal/mol, activation energy 27.0 ± 0.6 kcal/mol  ([1,3] hydrogen shift)
→ C/C=C\CC.CNCS: ΔE = 17.6 ± 0.6 kcal/mol, activation energy 72.2 ± 0.6 kcal/mol
→ C=CCCC.CNCS: ΔE = 18.6 ± 0.6 kcal/mol, activation energy 73.3 ± 0.6 kcal/mol


**C=NC1C=C1/N=C\CC**
→ C=N/C=C\[C]/N=C\CC: ΔE = -4.8 ± 0.6 kcal/mol, activation energy 24.4 ± 0.6 kcal/mol  (ring opening)